Calculated relative energies of isomers, kcal/mol (electronic energies, gas phase; best shapes found; machine-learned potential, ±0.5 kcal/mol)

isomer,energy
CC1=N[SiH](C)CO1,0
CC(=O)N=[Si](C)C,7
C=C1N[SiH](C)CO1,13
C=C=N[SiH](C)CO,27
CC1=[NH+][Si-](C)CO1,30

---

isomer,energy
CC[Si](C)(Cl)OC(F)(F)F,0
C[Si](C)(CCl)OC(F)(F)F,30
C[Si](C)(Cl)COC(F)(F)F,36

---

isomer,energy
N=C/C=C(\O)CN,0
C=N/C=C(\O)CN,10
NCC(=O)C1CN1,14
C=[NH+]/C=C(\[O-])CN,20
[CH]N/C=C(\O)CN,49

---

isomer,energy
O=C(O)C1=CC(=S)CC(O)O1,0
O=C(O)C#CC(S)CC(=O)O,14
O=CCC(S)=C=C(O)C(=O)O,30
O=C(O)C#CC(=S)CC(O)O,37
O=C(O)C1=C=C(S)CC(O)O1,48